[1,2] shift of a group, calculated barrier and reaction energy (gas phase, electronic energies; closed-shell steps only; machine-learned potential)

barrier, reaction energy in kcal/mol
CC(=O)C[N+](=O)[O-] → CC(=O)CON=O: 66.5 ± 0.5, 1.2 ± 0.5
C=NOSCC(C)(C)C(C)=O → C=NS(=O)CC(C)(C)C(C)=O: 20.4 ± 2.1, -29.5 ± 0.8
CC#CN1CSN1 → CC#CN1CS1=N: 23.8 ± 2.1, -1.6 ± 0.5
OCP1CCNCCO1 → C=P1(O)CCNCCO1: 74.5 ± 0.7, -9.5 ± 0.6
CC=C=CP(C)NO → CC=C=CP(C)(=N)O: 45.7 ± 2.1, -57.0 ± 0.6
N#CN(CF)C(=O)ON → N#CN(CF)C(=O)[NH2+][O-]: 42.1 ± 0.6, 33.7 ± 0.6